Computed reactions and barriers (gas phase, electronic energies; reactants and products apart; closed-shell steps only)

reactant: CN(C)[C@H:3]1[C@@H:1](C)[CH2:2]1
product: CN(C)[CH2:3][C:1](C)=[CH2:2]
bonds: broken C1–H4, C2–C3; formed C3–H4
barrier: 68.9 ± 0.5 kcal/mol
reaction energy: -7.0 ± 0.5 kcal/mol

reactant: CN(C)[C@H:3]1[C@@H:1](C)[CH2:2]1
product: CN(C)[CH:3]=[C:1](C)[CH3:2]
bonds: broken C1–H4, C2–C3; formed C2–H4
barrier: 73.7 ± 2.1 kcal/mol
reaction energy: -8.3 ± 0.5 kcal/mol

reactant: C[CH2:1][C:2](N)([O:3][NH2:4])[SiH2:5]O
product: C/[CH:1]=[C:2](\N)[O:3][SiH2:5]O.[NH3:4]
bonds: broken C1–H6, C2–Si5, O3–N4; formed O3–Si5, N4–H6
barrier: 34.5 ± 0.6 kcal/mol
reaction energy: -54.3 ± 0.6 kcal/mol

reactant: CC[C:1](N)([O:2][NH2:3])[SiH2:4]O
product: CC[C:1](N)=[O:2].O[SiH2:4][NH2:3]
bonds: broken C1–Si4, O2–N3; formed N3–Si4
barrier: 45.0 ± 0.6 kcal/mol
reaction energy: -67.1 ± 0.6 kcal/mol

reactant: CC[C:1]([SiH2]O)([NH2:2])[O:3]N
product: CC[C:1]([SiH2]O)=[NH:2].N[OH:3]
bonds: broken C1–O3, N2–H4; formed O3–H4
barrier: 47.8 ± 0.6 kcal/mol
reaction energy: 15.7 ± 0.6 kcal/mol

reactant: C[CH2:1][C:2](ON)([SiH2]O)[NH2:3]
product: C[CH3:1].NO[C:2]([SiH2]O)=[NH:3]
bonds: broken C1–C2, N3–H4; formed C1–H4
barrier: 101.8 ± 0.6 kcal/mol
reaction energy: 10.6 ± 0.6 kcal/mol

reactant: C=C(/C([NH2:1])=[N:2]\CCC)C(C)C
product: C=C(C(=[NH:1])[NH:2]CCC)C(C)C
bonds: broken N1–H3; formed N2–H3
barrier: 44.1 ± 0.8 kcal/mol
reaction energy: -1.9 ± 0.8 kcal/mol

reactant: O=CC1=N[CH2:1][CH2:2][S:3][CH2:4]1
product: O=CC(N=[CH2:1])=[CH2:4].[CH2:2]=[S:3]
bonds: broken C1–C2, S3–C4
barrier: 53.8 ± 0.6 kcal/mol
reaction energy: 48.7 ± 0.6 kcal/mol

reactant: O=[CH:1][C:2]1=[N:3]CCSC1
product: C1C[NH:3][C:2]CS1.[O+]#[C-:1]
bonds: broken C1–C2, C1–H4; formed N3–H4
barrier: 58.5 ± 0.6 kcal/mol
reaction energy: 37.4 ± 0.6 kcal/mol

reactant: O=CC1=[N:1]C[CH2:2]SC1
product: [O-]/C=C1\C[S+]=[CH:2]C[NH:1]1
bonds: broken C2–H3; formed N1–H3
barrier: 62.4 ± 0.6 kcal/mol
reaction energy: 39.1 ± 2.1 kcal/mol

reactant: O=CC1=N[CH2:1][CH2:2][S:3]C1
product: O=C/C(C[SH:3])=N/[CH:1]=[CH2:2]
bonds: broken C1–H4, C2–S3; formed S3–H4
barrier: 66.7 ± 0.6 kcal/mol
reaction energy: 17.3 ± 0.6 kcal/mol

reactant: C(C1=N[CH2:2]CSC1)=[O:1]
product: C(=C1/CSC[CH:2]=N1)/[OH:1]
bonds: broken C2–H3; formed O1–H3
barrier: 91.2 ± 0.6 kcal/mol
reaction energy: 7.2 ± 0.6 kcal/mol

reactant: C=C(NC)C(=[O:1])[O:2][CH2:3][CH3:4]
product: C=C(NC)C([OH:1])=[O:2].[CH2:3]=[CH2:4]
bonds: broken O2–C3, C4–H5; formed O1–H5
barrier: 53.6 ± 0.6 kcal/mol
reaction energy: 18.2 ± 0.6 kcal/mol

reactant: C=C([NH:1]C)[C:2](OCC)=[O:3]
product: C=C1[N:1](C)[C:2]1(OCC)[OH:3]
bonds: broken N1–H4; formed N1–C2, O3–H4
barrier: 66.4 ± 0.6 kcal/mol
reaction energy: 51.9 ± 0.6 kcal/mol

reactant: C=[C:1]([NH:2]C)[C:3](=O)[O:4]CC
product: C=[C:1]=[N:2]C.CC[OH:4].[O+]#[C-:3]
bonds: broken C1–C3, N2–H5, C3–O4; formed O4–H5
barrier: 80.8 ± 0.6 kcal/mol
reaction energy: 48.6 ± 0.7 kcal/mol

reactant: CN[C:2](C(=O)OC[CH3:3])=[CH2:1]
product: CN[CH:2]1C(=O)OC[CH2:3][CH2:1]1
bonds: broken C3–H4; formed C1–C3, C2–H4
barrier: 118.5 ± 0.6 kcal/mol
reaction energy: -3.9 ± 0.6 kcal/mol

reactant: CO[CH:1]1C(=[O:3])[O:2]1.C[N:4]=[S:5]
product: CO[CH:1]1C(=[O:2])[O:3][S:5][N:4]1C
bonds: broken C1–O2; formed C1–N4, O3–S5
barrier: 1.9 ± 2.1 kcal/mol
reaction energy: -49.8 ± 2.1 kcal/mol

reactant: CO[CH:1]1C(=[O:3])[O:2]1.N([CH3:4])=[S:5]
product: CO[CH:1](C(=[O:2])[OH:3])[S:5]N=[CH2:4]
bonds: broken C1–O2, C4–H6; formed C1–S5, O3–H6
barrier: 17.1 ± 2.1 kcal/mol
reaction energy: -59.3 ± 2.1 kcal/mol

reactant: C[C:1]1=[C:2](S)CO1.N=C/[CH:3]=C(\Cl)[SH:4]
product: C[C@@:1]1([C@H:3](C=N)C(Cl)=[S:4])OC[C@H:2]1S
bonds: broken S4–H5; formed C1–C3, C2–H5
barrier: 10.5 ± 0.8 kcal/mol
reaction energy: -26.7 ± 0.8 kcal/mol

reactant: C[C:1]1=C([SH:2])CO1.N=C/[CH:3]=[C:4](/S)Cl
product: C[C@:1]1([C@@H:3](C=N)[C@@H:4](S)Cl)OCC1=[S:2]
bonds: broken S2–H5; formed C1–C3, H5–C4
barrier: 21.4 ± 0.9 kcal/mol
reaction energy: -24.1 ± 0.8 kcal/mol

reactant: C[C:1]1=C([SH:2])CO1.N=C/[CH:3]=[C:4](/S)Cl
product: C[C@:1]1([C@:4](S)(Cl)[CH2:3]C=N)OCC1=[S:2]
bonds: broken S2–H5; formed C1–C4, H5–C3
barrier: 22.9 ± 0.9 kcal/mol
reaction energy: -26.9 ± 0.8 kcal/mol

reactant: C[C:1]1=C([SH:2])CO1.N=C/[CH:3]=[C:4](/S)Cl
product: C[C@@:1]1([C@:4](S)(Cl)[CH2:3]C=N)OCC1=[S:2]
bonds: broken S2–H5; formed C1–C4, H5–C3
barrier: 24.8 ± 0.8 kcal/mol
reaction energy: -25.5 ± 0.8 kcal/mol

reactant: S/C(Cl)=C/[CH:4]=[NH:3].S[C:2]1=C([CH3:1])OC1
product: S/C(Cl)=C/[C@H:4]([C@@:2]1(S)COC1=[CH2:1])[NH2:3]
bonds: broken C1–H5; formed C2–C4, H5–N3
barrier: 28.4 ± 0.8 kcal/mol
reaction energy: -20.1 ± 0.8 kcal/mol

reactant: CC[C@](C)(Cl)C[C@@:1](O)([NH2:2])[F:3]
product: CCC(C)(Cl)C[C:1](O)=[NH:2].[FH:3]
bonds: broken C1–F3, N2–H4; formed F3–H4
barrier: 38.2 ± 0.7 kcal/mol
reaction energy: 6.2 ± 0.7 kcal/mol

reactant: CC[C@](C)(Cl)C[C@:1](F)([NH2:2])[OH:3]
product: CCC(C)(Cl)C[C:1](F)=[NH:2].[OH2:3]
bonds: broken C1–O3, N2–H4; formed O3–H4
barrier: 58.9 ± 0.7 kcal/mol
reaction energy: 12.8 ± 0.7 kcal/mol